Loss of hydrogen fluoride, calculated (gas phase, electronic energies; products apart; closed-shell steps only; machine-learned potential, ±3 kJ/mol)

(barrier, reaction energy; kJ/mol)
C=C(F)/C(O)=C\O>>C=C=C(O)C=O.F  180  57
CC(F)(CPO)ON>>C=C(CPO)ON.F  187  94
CC#CCC1C/C1=C(\O)F>>CC#CCC1CC1=C=O.F  198  24
CC[C@](N)(F)[C@](C)(O)F>>CCC(N)(F)C(C)=O.F  198  55
FC1N=C(S)CNO1>>F.SC1=CNOC=N1  210  83
CC[C@](N)(F)[C@](C)(O)F>>C=C(O)C(N)(F)CC.F  211  94
CC/C(=C(/C)SC)C(C)(C)F>>C=C(C)/C(CC)=C(\C)SC.F  223  55
F[C@]12CCN[C@H](C1)C(=S)CC2>>F.S=C1CCC2=CCNC1C2  288  133
CC(F)(F)C(=O)Cl>>C=C(F)C(=O)Cl.F  291  83
C=C(F)C(N)C(O)(O)CS>>C=C=C(N)C(O)(O)CS.F  320  110